[1,3] hydrogen shift, calculated (gas phase, electronic energies; closed-shell steps only)

reaction energy in kcal/mol
CS(=O)CC#CCF>>C[S+](O)[CH-]C#CCF  20.5 ± 0.6
O=C1CC2=CCC12>>OC1=CC2=CCC12  18.5 ± 0.3
CO[C@H]1C/C(=N\N)[C@H]1Br>>COC1CC(NN)=C1Br  8.5 ± 0.6
C#CCC(=O)OC>>C#C/C=C(\O)OC  16.8 ± 0.3
C#CCS(C)(=O)=O>>C#CCS(=C)(=O)O  47.0 ± 0.5
CC(C)=NC(=O)Br>>C=C(C)NC(=O)Br  -2.6 ± 0.5
NC(=O)CC#CCl>>N=C(O)CC#CCl  11.7 ± 0.5
COC(=O)CC#COC(F)(F)F>>CO/C(O)=C\C#COC(F)(F)F  20.8 ± 0.8
NC1=CC(F)C(=O)CN1>>NC1=NCC(=O)C(F)C1  -6.9 ± 0.6
COC#CCS(C)(=O)=O>>COC#CC=S(C)(=O)O  40.6 ± 0.6
C#CCNC(C)=O>>C#CCNC(=C)O  26.4 ± 0.5
CC(=O)[C@H]1N=C(C)[C@H]1Br>>C=C1N[C@H](C(C)=O)[C@@H]1Br  5.2 ± 0.6
S=C=C1COCN(C(=S)S)S1>>S=C=C1COC[NH+](C(=S)[S-])S1  18.8 ± 0.8
C=C(C)C#CCS(C)=O>>C=C(C)[C-]=C=C[S+](C)O  22.9 ± 0.6
SCN/C(=C(\S)Cl)C1CO1>>[S-]C[NH2+]/C(=C(\S)Cl)C1CO1  27.4 ± 0.7